Calculated reaction path (gas phase, no zero-point energy; machine-learned potential, ±0.6 kcal/mol)

C=CN/C=N/CCC → C=C/N=C/NCCC ([1,3] hydrogen shift)

Reactant (Å):
C -3.33 0.36 1.76
C -3.16 -0.54 0.79
N -2.05 -0.69 -0.03
C -0.99 0.17 -0.11
N 0.06 -0.12 -0.75
C 1.10 0.89 -0.79
C 2.40 0.37 -0.17
C 2.97 -0.83 -0.91
H -4.26 0.39 2.29
H -2.57 1.07 2.05
H -3.95 -1.24 0.56
H -1.96 -1.53 -0.57
H -1.14 1.12 0.41
H 1.29 1.14 -1.84
H 0.79 1.80 -0.28
H 3.12 1.18 -0.16
H 2.20 0.10 0.87
H 3.21 -0.57 -1.94
H 2.25 -1.65 -0.94
H 3.88 -1.19 -0.44

Transition state (Å), 45.6 kcal/mol above it:
C -3.38 -0.03 1.88
C -3.13 -0.59 0.69
N -2.02 -0.37 -0.11
C -1.11 0.58 0.07
N -0.01 0.16 -0.50
C 1.14 0.97 -0.85
C 2.43 0.38 -0.30
C 2.72 -1.01 -0.84
H -4.31 -0.23 2.39
H -2.66 0.62 2.37
H -3.85 -1.27 0.25
H -0.89 -0.85 -0.71
H -1.26 1.54 0.57
H 1.21 1.03 -1.94
H 0.99 1.98 -0.47
H 3.25 1.06 -0.55
H 2.36 0.35 0.79
H 2.81 -0.99 -1.93
H 1.92 -1.70 -0.58
H 3.65 -1.40 -0.44

Product (Å), at 0.7 kcal/mol:
C -3.35 0.19 1.97
C -3.36 -0.32 0.73
N -2.23 -0.70 -0.00
C -1.24 0.11 -0.01
N -0.03 -0.22 -0.53
C 0.98 0.77 -0.84
C 2.34 0.42 -0.27
C 2.91 -0.87 -0.86
H -4.27 0.44 2.46
H -2.42 0.32 2.51
H -4.30 -0.52 0.23
H 0.01 -1.11 -0.98
H -1.30 1.11 0.43
H 1.06 0.91 -1.93
H 0.64 1.72 -0.43
H 3.02 1.24 -0.47
H 2.25 0.32 0.81
H 3.00 -0.79 -1.94
H 2.27 -1.72 -0.63
H 3.90 -1.08 -0.46

Changing bonds at start, saddle and product (Å; atoms numbered as listed): N3-H12 1.00, 1.37, 2.48; N5-H12 2.47, 1.35, 1.01


CCC(C)(OC)SC → C/C=C(\C)OC.CS (loss of methanethiol)

Reactant (Å):
C -1.13 -0.32 -2.11
C -0.61 0.67 -1.08
C 0.36 0.07 -0.07
C 1.61 -0.50 -0.75
O -0.38 -0.92 0.61
C 0.34 -1.72 1.53
S 0.98 1.36 1.08
C -0.56 1.88 1.85
H -1.61 -1.16 -1.62
H -0.33 -0.70 -2.74
H -1.86 0.16 -2.76
H -0.10 1.51 -1.57
H -1.45 1.09 -0.52
H 2.37 -0.77 -0.02
H 1.34 -1.38 -1.33
H 2.03 0.25 -1.41
H 1.01 -2.42 1.01
H -0.40 -2.29 2.08
H 0.92 -1.11 2.22
H -1.13 2.55 1.21
H -0.29 2.41 2.76
H -1.15 1.01 2.11

Transition state (Å), 58.2 kcal/mol above it:
C -0.75 -0.31 -2.55
C -0.89 -0.04 -1.07
C -0.08 -0.75 -0.14
C 1.24 -1.30 -0.53
O -0.56 -0.89 1.06
C 0.34 -1.07 2.17
S 1.03 1.93 0.28
C -0.36 2.35 1.38
H -1.05 -1.32 -2.83
H 0.27 -0.15 -2.89
H -1.38 0.39 -3.10
H -0.27 0.98 -0.80
H -1.91 0.10 -0.71
H 1.92 -1.39 0.31
H 1.08 -2.29 -0.98
H 1.69 -0.65 -1.27
H 0.83 -2.03 2.11
H -0.29 -1.02 3.05
H 1.05 -0.24 2.15
H -0.69 3.37 1.19
H -0.05 2.29 2.42
H -1.21 1.69 1.23

Product (Å), at 20.3 kcal/mol:
C -0.88 -0.01 -2.54
C -1.04 -0.26 -1.07
C -0.21 -0.92 -0.26
C 1.10 -1.53 -0.64
O -0.64 -1.10 1.04
C 0.36 -1.24 2.04
S 1.27 2.29 0.76
C -0.41 2.33 1.43
H -1.67 -0.49 -3.11
H 0.07 -0.38 -2.92
H -0.92 1.06 -2.76
H 0.96 1.63 -0.37
H -1.96 0.10 -0.62
H 1.93 -1.07 -0.08
H 1.10 -2.59 -0.42
H 1.30 -1.39 -1.69
H 0.94 -2.15 1.91
H -0.17 -1.28 2.98
H 1.03 -0.38 2.04
H -1.05 2.97 0.84
H -0.33 2.73 2.43
H -0.83 1.33 1.47

Changing bonds at start, saddle and product (Å; atoms numbered as listed): C2-H12 1.09, 1.23, 2.85; C3-S7 1.84, 2.93, 3.67; S7-H12 2.87, 1.93, 1.34